Computed reactant, transition state and product (gas phase, no zero-point energy; ±0.6 kcal/mol)

CC(=O)NC(=C=O)CP(C)C → C=C(C=O)NC(C)=O.C=PC

Start (Å)
C 0.53 0.34 -1.12
C -0.74 -0.16 -1.74
C 0.86 1.62 -1.15
O 1.09 2.76 -1.21
N 1.34 -0.57 -0.38
C 1.89 -0.27 0.83
C 2.76 -1.34 1.43
O 1.69 0.80 1.38
P -2.28 -0.17 -0.69
C -2.39 1.62 -0.32
C -1.62 -0.74 0.92
H -0.58 -1.17 -2.11
H -0.99 0.44 -2.62
H 1.64 -1.41 -0.85
H 2.63 -2.31 0.96
H 3.80 -1.04 1.32
H 2.54 -1.41 2.49
H -3.19 1.78 0.40
H -2.64 2.17 -1.22
H -1.46 2.01 0.10
H -2.43 -0.71 1.65
H -0.80 -0.12 1.28
H -1.29 -1.78 0.85

Saddle point (Å), 46.4 kcal/mol above the start
C 0.45 0.31 -1.13
C -0.69 -0.26 -1.80
C 0.37 1.70 -0.74
O 1.12 2.64 -0.78
N 1.31 -0.54 -0.42
C 1.78 -0.30 0.85
C 2.79 -1.30 1.35
O 1.42 0.66 1.50
P -2.32 -0.13 -0.70
C -2.40 1.59 -0.47
C -1.72 -0.67 0.95
H -0.57 -1.32 -2.02
H -0.99 0.27 -2.70
H 1.56 -1.41 -0.86
H 2.65 -2.29 0.91
H 3.79 -0.95 1.09
H 2.72 -1.35 2.43
H -2.56 1.99 0.53
H -2.77 2.21 -1.28
H -0.77 1.86 -0.39
H -2.56 -0.65 1.64
H -0.93 -0.02 1.34
H -1.35 -1.69 0.89

Product (Å), 20.7 kcal/mol from the start
C 0.89 0.15 -1.35
C -0.10 -0.27 -2.14
C 1.17 1.61 -1.23
O 2.19 2.05 -0.78
N 1.76 -0.73 -0.67
C 1.94 -0.59 0.69
C 3.12 -1.32 1.26
O 1.18 0.09 1.36
P -3.08 0.15 -0.27
C -3.95 1.48 0.21
C -2.22 -0.37 1.26
H -0.31 -1.32 -2.27
H -0.70 0.45 -2.67
H 2.44 -1.24 -1.20
H 3.33 -2.24 0.72
H 3.99 -0.67 1.19
H 2.93 -1.54 2.30
H -3.96 1.88 1.22
H -4.56 2.00 -0.51
H 0.38 2.26 -1.63
H -2.63 0.11 2.15
H -1.16 -0.13 1.19
H -2.30 -1.45 1.37

Changing bonds at start, saddle and product (Å; atoms numbered as listed): C2–P9 1.86, 1.98, 3.55; C10–H20 1.09, 1.65, 4.77; C3–H20 2.67, 1.21, 1.10


CCC(=C=O)CC(=O)O → CCC1=C(O)C1.O=C=O (loss of carbon dioxide)

Start (Å)
C -0.22 -0.74 0.21
C -0.57 -0.59 -1.26
C 0.33 -1.88 0.57
O 0.83 -2.89 0.84
C -0.71 0.26 1.25
C 0.34 0.86 2.17
O 0.08 1.37 3.21
O 1.61 0.83 1.71
C 0.14 0.58 -1.93
H -1.65 -0.47 -1.34
H -0.32 -1.52 -1.77
H -1.14 1.10 0.70
H -1.49 -0.15 1.88
H 1.61 0.32 0.88
H -0.05 1.51 -1.40
H -0.20 0.70 -2.96
H 1.22 0.43 -1.95

Saddle point (Å), 65.2 kcal/mol above the start
C -0.12 -0.69 -0.17
C -1.00 -0.82 -1.35
C 0.84 -1.04 0.57
O 1.82 -1.55 1.18
C -0.06 0.41 0.96
C 0.97 0.87 2.55
O 0.45 1.86 2.93
O 1.90 0.11 2.85
C -0.87 0.36 -2.30
H -2.04 -0.91 -1.00
H -0.76 -1.76 -1.85
H 0.18 1.37 0.52
H -0.97 0.38 1.54
H 1.99 -0.85 2.03
H -1.11 1.29 -1.80
H -1.56 0.24 -3.14
H 0.14 0.43 -2.69

Product (Å), 24.5 kcal/mol from the start
C -0.28 -0.62 -0.30
C -1.04 -0.95 -1.53
C 0.64 -0.78 0.59
O 1.67 -1.50 1.06
C -0.19 0.43 0.82
C 1.39 1.28 3.46
O 0.69 2.19 3.59
O 2.10 0.37 3.34
C -0.94 0.16 -2.57
H -2.09 -1.10 -1.26
H -0.67 -1.89 -1.93
H 0.21 1.42 0.59
H -0.95 0.43 1.60
H 1.99 -1.06 1.85
H -1.27 1.11 -2.15
H -1.56 -0.06 -3.44
H 0.09 0.28 -2.90

Bond lengths, start to saddle to product (Å; atoms in order): C5–C6 1.52, 1.95, 3.19; O8–H14 0.97, 1.26, 2.07; C3–C5 2.47, 1.75, 1.48; O4–H14 3.31, 1.12, 0.96